Isomers, calculated energies in kJ/mol (electronic energies, gas phase; best shapes found; machine-learned potential, ±3 kJ/mol)

CC1=C[C@]2(C)C=N[C@H]1[C@H]2C  0
C=CC1(C)C=C(C)C=NC1  8
C=C1[C@H]2N[C@H]3[C@@H]1[C@@]3(C)[C@@H]2C  18

CCN1CCOC(Br)(C=N)C1  0
CCN(CCBr)CC(=O)C=N  20
CCN(CC=O)C/C(Br)=C\N  30
CCN(CCO)CC(Br)=C=N  105